Calculated reactions (gas phase, no zero-point energy; relative to separate molecules; ±0.9 kcal/mol)

reaction, barrier (kcal/mol)
CC(=O)/C=C/B(O)O.c1cc[nH]c1 >> CC1=C[C@@H](B(O)O)[C@@H]2C=CN[C@@H]2O1  29
CC(=O)/C=C/B(O)O.c1cc[nH]c1 >> C/C(O)=C/C(B(O)O)c1ccc[nH]1  32
CC(=O)/C=C/B(O)O.c1cc[nH]c1 >> CC(=O)/C=C/B(O)OC1CC=CN1  41
CC(=O)/C=C/B(O)O.c1cc[nH]c1 >> CC(=O)C[C@@H](B(O)O)[C@H]1C=CN=C1  45
CC(=O)/C=C/B(O)O.c1cc[nH]c1 >> C=C(/C=C/B(O)O)OC1CC=CN1  45
CC(=O)/C=C/B(O)O.c1cc[nH]c1 >> CC(=O)[C@@H](CB(O)O)[C@H]1C=CN=C1  45
CC(=O)/C=C/B(O)O.c1cc[nH]c1 >> C=C(/C=C/B(O)O)OC1C=CNC1  48